Hydrogen shift, carried by another molecule: 6 computed examples (electronic energies, gas phase; relative to separate molecules; closed-shell steps only)

barrier in kJ/mol
N/N=C1C=C\1Br.O=CC(Cl)CS | N/N=C1C=C\1Br.O/C=C(/Cl)CS | 97 ± 4
CC(S)N(C)F.NC1=NCS1 | CC(S)N(C)F.N=C1NCS1 | 121 ± 3
CS(=O)(=O)CS.NO | CS(=O)(=O)CS.[NH3+][O-] | 189 ± 2
C#[N+][O-].CS | CS.[C-]#[N+]O | 191 ± 2
C#[N+][O-].CSCS | CSCS.[C-]#[N+]O | 192 ± 2
C#[N+][O-].N#CCCS | N#CCCS.[C-]#[N+]O | 211 ± 3